[R]CC(O)C(C)C: computed barriers against R (electronic energies, gas phase; products apart; closed-shell steps only; lowest routes found; from a machine-learned potential, ±1.7 kJ/mol)

R = carboxymethyl: CC(C)C(O)CCC(=O)O → CC(C)C=O.CCC(=O)O

barrier relative to R = H, reaction energy (kJ/mol)
- tert-butyl  -7  44
- H  0  45
- carboxymethyl  5  53
- methoxycarbonyl  9  64
- dimethylamino  15  70
(R = H: 371 kJ/mol)